Calculated reactions, lowest barriers found (gas phase, no zero-point energy; products apart; closed-shell steps only; from a machine-learned potential, ±2 kJ/mol)

**CC[C@@](F)(Cl)[C@H](C)F**
1. C/C=C(\F)C(C)F.Cl; energy change 85 kJ/mol   Ea = 244 kJ/mol  (loss of hydrogen chloride)
2. CC/C(F)=C(/C)F.Cl; energy change 92 kJ/mol   Ea = 247 kJ/mol  (loss of hydrogen chloride)
3. C=CC(F)(Cl)CC.F; energy change 69 kJ/mol   Ea = 264 kJ/mol  (loss of hydrogen fluoride)
4. C/C=C(/Cl)C(C)F.F; energy change 74 kJ/mol   Ea = 285 kJ/mol  (loss of hydrogen fluoride)
5. CC/C(Cl)=C(\C)F.F; energy change 70 kJ/mol   Ea = 292 kJ/mol  (loss of hydrogen fluoride)
6. C[C@H](F)[C@](C)(F)CCl; energy change 3 kJ/mol   Ea = 330 kJ/mol